Calculated relative energies of isomers, kcal/mol (gas phase, no zero-point energy; best shapes found; ±0.6 kcal/mol)

CCCC(F)C(C)=O < C=C(O)C(F)CCC < C[C@H]1C[C@@H](F)[C@@]1(C)O
0.0, 11.4, 13.1

CC1=C(C=O)C(C)(C)OC1 < CC(C)=C(C=O)C(C)C=O < C=C1COC(C)(C)/C1=C/O < C[C@H]1CO[C@]2(C)C[C@]12C=O < C=C(C)/C(C=O)=C(/C)CO < CC1=C[OH+]C(C)(C)/C1=C/[O-]
0.0, 6.2, 12.6, 13.1, 18.0, 60.5

CC1(N=C=O)CCCC1 < C[C@]12CC[C@H](C1)C(O)=N2 < CC1=NC(=O)CCCC1 < C[C@]12CCC[C@H]1N2C=O < O=CN1CC12CCCC2 < C=CCC/C(C)=N\C=O
0.0, 6.3, 7.3, 25.3, 31.9, 32.0

CC[C@]1(F)OCC[C@@H]1Cl < CC[C@@H](F)[C@@H](Cl)CC=O < C=C[C@H](Cl)[C@](O)(F)CC < CC/C(F)=C(\Cl)CCO < C/C=C(/F)C(Cl)CCO
0.0, 10.1, 10.8, 21.6, 23.4

CCCC(=O)C=N < CCCC1=CNO1 < CCCC1[C]NO1
0.0, 60.2, 88.1

C[C@@H]1[C@@H](C)C(=O)S[C@H]1N < C[C@@H](C=O)[C@@H](C)C(N)=S < CC1=C(O)S[C@@H](N)[C@@H]1C < CCC(C)C(=O)SC=N < C[C@@H](C=N)[C@@H](C)C(=O)S < C[C@@H](C=N)[C@@H](C)C(O)=S < C[C@H]1[C@@H]([S-])[NH2+]C(=O)[C@@H]1C
0.0, 12.1, 18.6, 18.9, 19.4, 20.8, 33.9